Retro-[2+2] cycloaddition: 6 computed examples (electronic energies, gas phase; products apart; closed-shell steps only)

(barrier, reaction energy; kcal/mol)
CSC1N=NO1>>CSC=O.N#N  17.8 ± 0.4  -89.1 ± 0.4
CC1(CO)OC(=N)S1>>CC(=O)CO.N=C=S  39.5 ± 0.6  -0.2 ± 0.6
CC(=C=O)OC1CNO1>>C=N.CC(=C=O)OC=O  37.3 ± 2.1  -42.8 ± 0.6
CC1OC/C1=C(\N)F>>C=C=C(N)F.CC=O  48.1 ± 2.1  19.9 ± 0.6
C=C(CC(F)F)C1(C)CCN1>>C=C(C)C(=C)CC(F)F.C=N  62.8 ± 2.1  12.9 ± 0.8
C=C1OC(CC)N1C>>C=C=NC.CCC=O  47.4 ± 0.6  13.5 ± 0.6